Computed barriers and reaction energies (electronic energies, gas phase; reactants and products apart; from a machine-learned potential)

reactant: C=[C:2]=[CH:1]C.O[BH2:3]
product: C=[CH:2][CH:1](C)[BH:3]O
bonds: broken B3-H4; formed C1-B3, C2-H4
barrier: 15.3 ± 0.4 kcal/mol
reaction energy: -42.4 ± 0.4 kcal/mol

reactant: CC=C=[CH2:1].O[BH2:2]
product: CC=C=[CH:1][BH:2]O.[H:3][H:4]
bonds: broken C1-H3, B2-H4; formed C1-B2, H3-H4
barrier: 37.6 ± 0.4 kcal/mol
reaction energy: -4.2 ± 0.4 kcal/mol

reactant: C=C=[CH:1]C.O[BH2:2]
product: C=C=[C:1](C)[BH:2]O.[H:3][H:4]
bonds: broken C1-H3, B2-H4; formed C1-B2, H3-H4
barrier: 37.9 ± 0.4 kcal/mol
reaction energy: -4.1 ± 0.4 kcal/mol

reactant: B[OH:3].C=[C:2]=[CH:1]C
product: B[O:3][C:2](=C)[CH2:1]C
bonds: broken O3-H4; formed C1-H4, C2-O3
barrier: 52.8 ± 0.4 kcal/mol
reaction energy: -27.7 ± 0.4 kcal/mol

reactant: C=[C:2]=[CH2:1].C[BH2:3]
product: C=[CH:2][CH2:1][BH:3]C
bonds: broken B3-H4; formed C1-B3, C2-H4
barrier: -4.1 ± 0.3 kcal/mol
reaction energy: -45.2 ± 0.4 kcal/mol

reactant: C=[C:2]=[CH2:1].[CH3:3][BH2:4]
product: C=[C:2]([CH2:1][BH2:4])[CH3:3]
bonds: broken C3-B4; formed C1-B4, C2-C3
barrier: 15.1 ± 0.4 kcal/mol
reaction energy: -38.2 ± 0.4 kcal/mol

reactant: C=C=[CH2:1].C[BH2:2]
product: C=C=[CH:1][BH:2]C.[H:3][H:4]
bonds: broken C1-H3, B2-H4; formed C1-B2, H3-H4
barrier: 17.0 ± 0.4 kcal/mol
reaction energy: -6.2 ± 0.3 kcal/mol

reactant: C=[C:1]=[CH2:2].[CH3:3][BH2:4]
product: C=[C:1]([CH2:2][CH3:3])[BH2:4]
bonds: broken C3-B4; formed C1-B4, C2-C3
barrier: 17.7 ± 0.4 kcal/mol
reaction energy: -37.5 ± 0.4 kcal/mol

reactant: C(Oc1ccccc1)=[C:1]=[CH2:2].[FH:3]
product: C(/Oc1ccccc1)=[CH:1]/[CH2:2][F:3]
bonds: broken F3-H4; formed C1-H4, C2-F3
barrier: 48.8 ± 0.8 kcal/mol
reaction energy: -27.5 ± 0.8 kcal/mol

reactant: C=[C:2]=[CH:1]Oc1ccccc1.[FH:3]
product: C=[C:2]([CH2:1]Oc1ccccc1)[F:3]
bonds: broken F3-H4; formed C1-H4, C2-F3
barrier: 51.8 ± 0.8 kcal/mol
reaction energy: -27.9 ± 0.8 kcal/mol

reactant: C=C=CO[c:1]1cccc[cH:2]1.[FH:3]
product: C=C=CO[C:1]1([F:3])C=CC=C[CH2:2]1
bonds: broken F3-H4; formed C1-F3, C2-H4
barrier: 57.0 ± 0.8 kcal/mol
reaction energy: 14.9 ± 0.8 kcal/mol

reactant: C=C=COc1ccc[cH:1][cH:2]1.[FH:3]
product: C=C=COC1=CC=C[CH2:1][CH:2]1[F:3]
bonds: broken F3-H4; formed C1-H4, C2-F3
barrier: 65.3 ± 0.8 kcal/mol
reaction energy: 19.9 ± 0.8 kcal/mol

reactant: C=C=CO[c:1]1cc[cH:2]cc1.[FH:3]
product: C=C=CO[C@H:1]1C=C[C@H:2]([F:3])C=C1
bonds: broken F3-H4; formed C1-H4, C2-F3
barrier: 76.3 ± 1.0 kcal/mol
reaction energy: 23.5 ± 0.8 kcal/mol

reactant: C=[C:2]=[CH:1]C(=O)O.[O+](=[O:3])[O-:4]
product: C=[C:2]1[CH:1](C(=O)O)[O:3]O[O:4]1
bonds: formed C1-O3, C2-O4
barrier: 6.2 ± 0.4 kcal/mol
reaction energy: -62.8 ± 0.4 kcal/mol

reactant: O=C(O)C=[C:1]=[CH2:2].[O+](=[O:3])[O-:4]
product: O=C(O)/C=[C:1]1\[CH2:2][O:4]O[O:3]1
bonds: formed C1-O3, C2-O4
barrier: 7.0 ± 0.4 kcal/mol
reaction energy: -72.0 ± 0.4 kcal/mol

reactant: C[SH:3].ClC=[C:1]=[CH2:2]
product: C[S:3]/[C:1](=C/Cl)[CH3:2]
bonds: broken S3-H4; formed C1-S3, C2-H4
barrier: 46.4 ± 0.4 kcal/mol
reaction energy: -41.0 ± 0.4 kcal/mol

reactant: C=[C:2]=[CH:1]Cl.C[SH:3]
product: C=[C:2]([CH2:1]Cl)[S:3]C
bonds: broken S3-H4; formed C1-H4, C2-S3
barrier: 50.3 ± 0.5 kcal/mol
reaction energy: -39.1 ± 0.4 kcal/mol

reactant: CO/[CH:4]=C/C=[CH2:3].COC(=O)C=[C:1]=[CH2:2]
product: COC(=O)/C=[C:1]1/[CH2:2][CH2:3]C=C[CH:4]1OC
bonds: formed C1-C4, C2-C3
barrier: 27.5 ± 0.5 kcal/mol
reaction energy: -52.6 ± 0.5 kcal/mol